Calculated relative energies of isomers, kcal/mol (electronic energies, gas phase; best shapes found; from a machine-learned potential)

| isomer | energy |
|---|---|
| C=C(Cl)/C(C)=[N+](/C)[S-] | 0.0 |
| C=C(N=S)C(C)(C)Cl | 3.8 ± 2.1 |
| C=C(Cl)C(C)(C)N=S | 6.3 ± 2.1 |

| isomer | energy |
|---|---|
| CC(=O)N(C)C(=O)C=S | 0.0 |
| C=C1OC(S)C(=O)N1C | 0.4 ± 0.7 |
| C=C(O)N(C)C(=O)C=S | 20.0 ± 0.7 |
| C=C1OC([S-])C(=O)[NH+]1C | 43.8 ± 0.7 |
| C=C([O-])N(C)C(=O)C=[SH+] | 47.0 ± 2.1 |